Hydrogen transfer between molecules, calculated (gas phase, electronic energies; relative to separate molecules; products in contact; closed-shell steps only)

barrier, reaction energy in kcal/mol
N=C(CN)NO.OC1=NN=CC1>>N=C(CN)N[O-].OC1CC=[N+]=N1  41.0 ± 0.9  37.3 ± 0.8
C=C=C=C=NO.CC(O)P1NO1>>CC#CC#[N+]O.CC([O-])P1NO1  55.8 ± 2.2  46.7 ± 2.2
FC1=CC#S#C1.O=CC(=O)CO>>FC1=C=[S+]C=C1.O=C/C([O-])=C\O  5.2 ± 2.2  -28.1 ± 2.2
N=C(CN)NO.OC1=NN=CC1>>N=C(CN)N[O-].OC1=[N+]=NCC1  31.5 ± 0.9  27.3 ± 0.8
ClC1CSCS1.OC(=C=S)CF>>ClC1C[S+]=CS1.O/C(=C/[S-])CF  31.6 ± 2.2  13.7 ± 2.2